Calculated relative energies of isomers, kcal/mol (electronic energies, gas phase; best shapes found; ±0.6 kcal/mol)

C/C=N/C(C)(O)S < CCN1SC1(C)O < C/C=[NH+]/C(C)(O)[S-]
0.0, 13.8, 15.0

CCC(/N=C(/C)N)=N/O < CC/C(=N/C(C)=N)NO < C/C(N)=N/C1(NO)CC1
0.0, 9.5, 28.5

N=C1CSCO1 < NC1=CSCO1 < N=C=CSCO < NC1C=[S+][CH-]O1
0.0, 9.4, 28.1, 44.8

N/C(=N/O)C1CC=NO1 < N=C(NO)C1CC=NO1 < N=C1[C@H]2C[C@H](NO2)N1O < NC1=CCC(N=O)N1O < N/C(=N/O)C1C[C]NO1 < N[C@@]1(N=O)[C@H]2C[C@@H]1NO2
0.0, 6.5, 18.6, 26.7, 34.9, 52.4